[R]C#C with boron trifluoride: calculated barriers against R (gas phase, electronic energies; relative to separate molecules; lowest routes found; ±0.6 kcal/mol)

R = dihydroxyboryl: C#CB(O)O.FB(F)F → OB(O)/C(F)=C/B(F)F

R,barrier / kcal/mol,reaction energy / kcal/mol
acetoxy,23,-13
aminomethyl,29,-1
isopropenyl,31,-2
fluoromethyl,33,-2
propynyl,35,4
dihydroxyboryl,36,9